Isomers by computed energy, kJ/mol (electronic energies, gas phase; best shapes found)

O=C1CCOC(=O)N1 < C=CC(=O)NC(=O)O < O=C1CCOC(O)=N1 < O=C=NC(=O)CCO
0, 52 ± 2, 76 ± 2, 82 ± 2

C[C@H]1CCS[C@@]1(C)N < C[C@H]1CCS[C@]1(C)N < CCCCSC(C)=N < C=C(N)SCCCC
0, 7 ± 2, 42 ± 2, 77 ± 2

C=C(C=O)CC < C=C1CCC1O < OCC1=CCC1 < C[C@]12CC[C@H]1O2
0, 78 ± 1, 99 ± 1, 118 ± 1

CBOC1=CCC(=O)C=C1 < CBOC1C=CC(=O)C=C1 < C[BH2-][O+]=C1C=CC(=O)C=C1
0, 11 ± 3, 171 ± 3

C=C(COC=O)NSC < CSN=C1COCOC1 < CSNC1=COCOC1 < C[SH+][N-]C1=COCOC1 < [CH]OC/C(CO)=N/SC
0, 50 ± 3, 69 ± 3, 218 ± 3, 286 ± 3

CC[C@H](C)[C@@H](O)C(N)=O < CC[C@H](C)[C@@H](O)C(=N)O < CCC(C)/C(O)=C(/N)O < CCC(C)/C(O)=C(/[NH3+])[O-]
0, 57 ± 3, 104 ± 3, 196 ± 3

C=[NH+]C([O-])(Cl)C(=O)C#N < N#CC(=O)C1(Cl)NCO1 < N#CC1([O-])OC[NH+]=C1Cl < N#C[C@]1(O)N2CO[C@@]21Cl
0, 6 ± 3, 53 ± 3, 105 ± 3

CN[C@H]1C[C@@H](O)N(N)C1 < C/N=C/CC(O)N(C)N < C/N=C\CC(O)N(C)N
0, 40 ± 3, 56 ± 3

C=C1NN=C1CC < C=C=C(CC)N=N < C=C1N=[NH+][C-]1CC
0, 38 ± 2, 122 ± 2

C=C/C(N=C(C)C)=N\C < C=N/C(=C\C)N=C(C)C < C=C(C)N1/C(=N/C)C1C < C/N=C1\C2CC(C)(C)N12
0, 5 ± 3, 102 ± 3, 132 ± 3